Isomers, calculated energies in kcal/mol (gas phase, no zero-point energy; best shapes found; ±0.6 kcal/mol)

C=C(Br)C=C=C=O < C=C1C(=C=O)C1Br < C=C1C=C1C(=O)Br < O=C=C1C=C1CBr < O=C1CC2=C1C2Br
0, 14, 17, 35, 57

---

CNCC(=O)C(=O)F < COC1(F)NCC1=O < CO[C@@]1(F)N2C[C@]21O < C=NC(F)([C]O)OC
0, 20, 50, 70

---

C=C1OC(F)CC1=O < O=C=C1COC(F)C1 < C#CC(=O)CC(O)F < C#C/C(O)=C\C(O)F < OC1=C=COC(F)C1
0, 11, 27, 38, 46

---

O=C1C=C[C@@](O)(P)[C@@H]1O < O=C(P)/C=C\C(O)=C\O < OC1=C[C@H]2P[C@@]2(O)[C@@H]1O < O[C@@]12C=C[C@@](O)(P)[C@@H]1O2
0, 5, 10, 24

---

CCCCCSC(C)=O < CCCC(CS)C(C)=O < CCC/C(CS)=C(/C)O
0, 8, 18

---

C=CC(C)(O)P(N)Br < CC(=O)P(N)CCBr < CC(=O)C(Br)CPN < C[C@@]1(O)[C@@H](Br)CP1N
0, 6, 12, 13

---

COC[C@@H]1C(=O)CC[C@H]1O < CC[C@@H]1OC(=O)[C@H]1COC < CCC(O)C(=C=O)COC
0, 5, 21

---

C#CC1=NNCC1 < C=C=C1CCN=N1 < C#CC1CCN=N1 < C#C/C(=C/C)N=N < C#C[C-]1CCN=[NH+]1 < C#CC(C=C)N=N < C#CC(=C)[N-][NH+]=C
0, 2, 6, 19, 20, 27, 35

---

CC1CC(CC(=O)O)=NO1 < O=C1C/C(=N/O)CCCO1 < C=CC/C(CC(=O)O)=N\O < C=CC/C(C=C(O)O)=N\O
0, 12, 15, 31

---

CC1=CO[C@@H](C)[C@]2(Br)S[C@]12Br < C/C=C(\Br)S/C(Br)=C(/C)C=O < C=C(C=O)[C@@]1(Br)S[C@@]1(Br)CC ≈ C/C=C(\Br)C(C)(C=O)C(=S)Br < C=C[C@@]1(Br)S[C@@]1(Br)[C@@H](C)C=O < C/C=C(\Br)SC1(Br)OC=C1C
0, 2, 4, 4, 11, 28